Calculated relative energies of isomers, kcal/mol (gas phase, electronic energies; best shapes found; ±0.9 kcal/mol)

OC(O)(CCCl)c1ccc(F)cc1 < OC1(O)C[C@H](Cl)[C@@H]2C=C(F)CC=C21 < OC1(O)[C@H](CCl)[C@@]12C=C[C@@H](F)C=C2
0.0, 18.8, 44.2